Calculated start, saddle point and product (electronic energies, gas phase; ±0.06 eV)

O=C1[C@@H]2C=C=N[C@H]1C2 → N#C/C=C\CC=C=O

Start (Å)
O 2.143 0.770 -0.675
C 1.081 0.373 -0.304
C -0.035 -0.526 -0.902
C -1.018 0.628 -1.187
C -1.293 1.180 -0.007
N -0.934 1.018 1.189
C 0.374 0.305 1.092
C -0.128 -1.078 0.542
H 0.145 -1.205 -1.728
H -0.991 1.151 -2.127
H 0.971 0.385 1.989
H -1.106 -1.388 0.899
H 0.620 -1.855 0.697

Saddle point (Å), 0.69 eV above the start
O 2.151 0.895 -0.710
C 1.178 0.375 -0.239
C 0.005 -0.474 -0.881
C -1.040 0.568 -1.205
C -1.381 1.171 -0.036
N -1.083 1.179 1.144
C 0.622 0.128 1.103
C -0.113 -1.088 0.548
H 0.266 -1.122 -1.711
H -1.128 1.012 -2.181
H 1.004 0.362 2.081
H -1.124 -1.248 0.917
H 0.473 -2.002 0.650

Product (Å), -2.79 eV from the start
O 2.531 1.541 -0.342
C 2.039 0.654 0.226
C -0.332 -0.515 -0.837
C -1.319 0.326 -1.168
C -2.106 1.005 -0.184
N -2.746 1.559 0.608
C 1.490 -0.363 0.853
C 0.084 -0.841 0.560
H 0.231 -0.981 -1.637
H -1.562 0.528 -2.200
H 2.078 -0.810 1.641
H -0.627 -0.422 1.272
H 0.069 -1.925 0.684

Changing bonds at start, saddle and product (Å; atoms numbered as listed): C2-C3 1.55, 1.58, 2.85; N6-C7 1.49, 2.00, 4.66


CC(=N)[C@@](N)(F)[C@H]1N[C@H]1C → CC(=N)CC(N)(F)C(C)=N

Start (Å)
C -1.752 1.198 0.363
C -0.462 1.267 -0.402
N 0.247 2.305 -0.587
C -0.005 -0.045 -1.036
N -0.812 -0.278 -2.184
F 1.341 0.083 -1.390
C -0.136 -1.222 -0.082
N 0.949 -2.204 0.032
C 0.641 -1.326 1.172
C 1.611 -0.271 1.630
H -2.072 2.196 0.655
H -1.623 0.593 1.261
H -2.527 0.731 -0.240
H -0.191 3.109 -0.139
H -0.676 0.459 -2.863
H -0.587 -1.168 -2.609
H -1.125 -1.660 -0.108
H 1.760 -1.822 -0.448
H 0.156 -1.866 1.978
H 2.405 -0.730 2.220
H 1.105 0.457 2.265
H 2.060 0.260 0.796

Saddle point (Å), 2.79 eV above the start
C -1.806 1.022 0.685
C -0.549 1.395 -0.049
N 0.077 2.496 0.062
C -0.027 0.366 -1.059
N -0.920 0.398 -2.174
F 1.261 0.762 -1.444
C 0.077 -1.041 -0.562
N 1.149 -2.803 0.910
C 0.888 -1.468 0.579
C 1.939 -0.518 1.120
H -2.253 1.906 1.136
H -1.587 0.308 1.480
H -2.521 0.557 0.009
H -0.404 3.103 0.724
H -0.903 1.318 -2.593
H -0.632 -0.277 -2.870
H -0.628 -1.754 -0.974
H 0.569 -3.408 0.322
H -0.046 -1.413 1.239
H 2.271 -0.884 2.088
H 1.567 0.499 1.217
H 2.786 -0.496 0.439

Product (Å), -0.76 eV from the start
C -1.499 1.415 0.684
C -0.263 1.390 -0.172
N 0.574 2.338 -0.291
C -0.054 0.139 -1.028
N -1.023 0.199 -2.072
F 1.240 0.162 -1.543
C -0.198 -1.186 -0.283
N 1.532 -2.718 0.543
C 0.978 -1.571 0.590
C 1.488 -0.567 1.578
H -1.684 2.425 1.042
H -1.381 0.762 1.550
H -2.363 1.067 0.120
H 0.290 3.127 0.287
H -0.895 1.043 -2.615
H -0.932 -0.597 -2.689
H -0.340 -1.968 -1.032
H 1.101 -3.294 -0.179
H -1.107 -1.156 0.321
H 2.247 -1.034 2.198
H 0.681 -0.197 2.214
H 1.917 0.289 1.060

Changing bonds at start, saddle and product (Å; atoms numbered as listed): C7-N8 1.47, 2.53, 2.45; C9-H19 1.08, 1.15, 2.14; C7-H19 2.18, 1.84, 1.09


O=C=C1CNOC1=O → O=C1OC(=O)C12CN2

Start (Å)
O -1.166 2.901 -0.042
C -0.695 1.847 -0.049
C -0.148 0.649 -0.056
C -0.773 -0.685 0.207
N 0.427 -1.436 0.636
O 1.525 -0.881 -0.153
C 1.266 0.439 -0.382
O 2.094 1.192 -0.799
H -1.228 -1.095 -0.699
H -1.493 -0.695 1.020
H 0.384 -2.379 0.266

Saddle point (Å), 2.35 eV above the start
O -0.825 2.861 0.236
C -0.458 1.787 0.067
C -0.043 0.518 -0.063
C -0.837 -0.739 0.190
N 0.006 -1.514 1.026
O 1.838 -0.805 -0.424
C 1.378 0.326 -0.558
O 1.716 1.400 -1.113
H -1.176 -1.195 -0.740
H -1.700 -0.424 0.789
H 0.296 -2.360 0.538

Product (Å), -0.94 eV from the start
O -0.312 2.527 0.588
C 0.194 1.561 0.147
C 0.042 0.069 0.125
C -1.144 -0.802 -0.031
N -0.351 -0.822 1.194
O 2.034 -0.669 -1.220
C 1.286 0.087 -0.708
O 1.337 1.489 -0.693
H -1.051 -1.618 -0.733
H -2.119 -0.349 0.074
H 0.278 -1.619 1.204

Changing bonds at start, saddle and product (Å; atoms numbered as listed): N5-O6 1.46, 2.44, 3.40; C2-O8 2.96, 2.50, 1.42; C3-N5 2.27, 2.31, 1.45